Retro-[2+2] cycloaddition, calculated reaction energy (electronic energies, gas phase; products apart; closed-shell steps only; from a machine-learned potential, ±0.6 kcal/mol)

reaction energy in kcal/mol
- O=C1CC2(CCSC2)O1 → C=C1CCSC1.O=C=O: -8.5
- C=NC1(N)CC=N1 → C#N.C=NC(=C)N: -0.3
- C[C@@]12CC(=O)N1[C@H](F)S2 → C=C=O.CC1=NC(F)S1: 20.3
- C[C@@H]1[C@@H](C#N)OP1C → C/C=C/C#N.CP=O: 9.3
- C=NC1([SiH3])CCC1=S → C=C.C=NC([SiH3])=C=S: 26.6
- CCC[C@@]1(C)N=C[C@@H]1SC → C#N.CCC/C(C)=C/SC: 0.4
- O=C1CC2(CCSC2)O1 → C=C=O.O=C1CCSC1: 28.4
- C=C1CSC1 → C=C=C.C=S: 39.7
- C[C@@]1(CN)CO[C@@]1(C)F → C=C(C)CN.CC(=O)F: -3.2
- CCC1COP1 → C=O.CCC=P: 30.1
- CO[C@@]1(C)CC[C@@H]1S → C=C(C)OC.C=CS: 19.2
- C=C1COC1CCl → C=C=C.O=CCCl: 17.6